Computed reactions, easiest found (electronic energies, gas phase; reactants and products apart; machine-learned potential)

**CSC(=O)Cc1ccc(Cl)cc1.S**

| product | barrier (kcal/mol) | reaction energy (kcal/mol) |
|---|---|---|
| CSC(O)(S)Cc1ccc(Cl)cc1 | 38.2 ± 0.9 | 0.7 ± 0.9 |
| CSC(=O)C[C@]1(S)C=C[C@H](Cl)C=C1 | 53.1 ± 1.0 | 14.9 ± 0.9 |
| CSC(=O)C[C@@H]1C=CC(Cl)=C[C@H]1S | 57.9 ± 0.9 | 12.9 ± 0.9 |
| CSC(=O)CC1=CC=C(Cl)C(S)C1 | 58.6 ± 0.9 | 11.9 ± 0.9 |
| CSC(=O)CC1=CC=C(Cl)CC1S | 58.9 ± 2.2 | 9.2 ± 0.9 |
| CSS.O=CCc1ccc(Cl)cc1 | 79.3 ± 2.2 | 12.2 ± 0.9 |


**CSC(=O)CC1CC1.S**

| product | barrier (kcal/mol) | reaction energy (kcal/mol) |
|---|---|---|
| CSC(O)(S)CC1CC1 | 39.4 ± 0.6 | 1.1 ± 0.6 |
| CCC(S)CC(=O)SC | 64.5 ± 0.6 | -28.0 ± 0.6 |